Computed reactant, transition state and product (gas phase, electronic energies; machine-learned potential, ±3 kJ/mol)

COC1CCN1N → CO[C-]1CCN1[NH3+] ([1,3] hydrogen shift)

Start (Å)
C 0.664 2.481 -0.103
O -0.327 1.517 -0.385
C 0.017 0.271 0.125
C 0.962 -0.645 -0.679
C -0.022 -1.764 -0.298
N -1.031 -0.717 -0.038
N -1.918 -0.854 1.051
H 0.323 3.424 -0.517
H 1.623 2.215 -0.560
H 0.810 2.591 0.976
H 0.329 0.370 1.177
H 0.920 -0.400 -1.736
H 1.988 -0.743 -0.340
H 0.283 -2.273 0.625
H -0.307 -2.500 -1.047
H -1.544 -1.516 1.727
H -2.791 -1.224 0.703

Saddle point (Å), 301 kJ/mol above the start
C 0.337 2.570 -0.039
O -0.092 1.425 -0.740
C 0.233 0.226 -0.087
C 1.083 -0.759 -0.906
C 0.129 -1.836 -0.377
N -0.905 -0.778 -0.162
N -1.358 -0.772 1.236
H -0.049 3.436 -0.575
H 1.427 2.632 -0.003
H -0.039 2.573 0.987
H -0.457 -0.162 1.536
H 0.964 -0.622 -1.982
H 2.135 -0.849 -0.653
H 0.482 -2.267 0.563
H -0.206 -2.624 -1.046
H -1.473 -1.704 1.627
H -2.232 -0.256 1.301

Product (Å), +297 kJ/mol from the start
C 0.225 2.588 -0.030
O -0.070 1.426 -0.772
C 0.315 0.242 -0.123
C 1.110 -0.748 -0.988
C 0.226 -1.827 -0.353
N -0.803 -0.767 -0.138
N -1.309 -0.797 1.247
H -0.145 3.437 -0.602
H 1.300 2.698 0.127
H -0.260 2.570 0.951
H -0.484 -0.436 1.785
H 0.896 -0.656 -2.057
H 2.183 -0.813 -0.826
H 0.645 -2.195 0.586
H -0.134 -2.652 -0.960
H -1.650 -1.717 1.525
H -2.065 -0.118 1.307

Changing bonds at start, saddle and product (Å; atoms numbered as listed): C3-H11 1.10, 1.81, 2.18; N7-H11 2.56, 1.13, 1.05


CC1SN(C)N(C#CBr)S1 → C/[N+]([S-])=N/C#CBr.CC=S (retro-[3+2] cycloaddition)

Start (Å)
C 0.052 1.699 -1.672
C -0.055 0.202 -1.420
S 1.412 -0.377 -0.472
N 0.600 -1.143 0.849
C 0.351 -2.572 0.656
N -0.628 -0.468 1.077
C -0.440 0.707 1.745
C -0.323 1.724 2.379
Br -0.132 3.246 3.303
S -1.493 -0.296 -0.434
H -0.797 2.040 -2.264
H 0.067 2.236 -0.728
H 0.967 1.926 -2.220
H -0.128 -0.360 -2.350
H -0.064 -2.964 1.581
H 1.306 -3.045 0.455
H -0.335 -2.764 -0.170

Saddle point (Å), 83 kJ/mol above the start
C -0.052 1.816 -1.553
C -0.371 0.348 -1.449
S 1.480 -0.403 -0.262
N 0.546 -1.261 0.782
C 0.343 -2.697 0.575
N -0.417 -0.707 1.478
C -0.222 0.587 1.797
C -0.124 1.702 2.257
Br 0.037 3.396 2.795
S -1.728 -0.197 -0.628
H -0.717 2.265 -2.292
H -0.214 2.309 -0.598
H 0.975 1.980 -1.875
H -0.046 -0.268 -2.284
H 0.029 -3.136 1.515
H 1.278 -3.123 0.230
H -0.437 -2.815 -0.176

Product (Å), +49 kJ/mol from the start
C -0.657 2.005 -1.350
C -0.916 0.551 -1.546
S 1.918 -0.697 -0.312
N 0.830 -1.399 0.701
C 0.472 -2.812 0.507
N 0.149 -0.832 1.646
C 0.380 0.474 1.808
C 0.461 1.651 2.084
Br 0.613 3.401 2.389
S -2.019 -0.322 -0.746
H -0.774 2.532 -2.299
H -1.328 2.428 -0.607
H 0.378 2.143 -1.030
H -0.295 0.061 -2.294
H 0.037 -3.180 1.430
H 1.368 -3.355 0.233
H -0.257 -2.854 -0.299

Changing bonds at start, saddle and product (Å; atoms numbered as listed): C2-S3 1.84, 2.32, 3.33; N6-S10 1.75, 2.53, 3.27


CC(C)(C)[S+]1CC1CCl → C=CCCl.C[S+]=C(C)C

Start (Å)
C -1.276 0.561 -1.674
S -0.021 1.260 -0.538
C -1.863 1.027 -0.411
C -2.576 0.151 0.588
Cl -2.405 -1.585 0.301
H -1.175 -0.508 -1.802
H -1.384 1.153 -2.571
H -2.262 2.036 -0.422
H -3.636 0.380 0.499
H -2.262 0.369 1.604
C 1.061 -1.344 -0.638
C 1.068 -0.083 0.203
C 2.423 0.624 0.117
C 0.667 -0.317 1.650
H 1.312 -1.139 -1.678
H 1.829 -2.003 -0.235
H 0.112 -1.872 -0.583
H 2.436 1.552 0.687
H 2.706 0.834 -0.914
H 3.168 -0.046 0.543
H 0.601 0.618 2.207
H 1.448 -0.920 2.112
H -0.266 -0.867 1.731

Saddle point (Å), 213 kJ/mol above the start
C -1.860 0.824 -1.693
S 0.557 1.086 -0.513
C -2.308 1.191 -0.485
C -2.761 0.277 0.605
Cl -2.380 -1.436 0.302
H -1.784 -0.216 -1.975
H -1.627 1.569 -2.441
H -2.425 2.244 -0.252
H -3.841 0.341 0.721
H -2.307 0.546 1.557
C 1.319 -1.569 -0.596
C 1.030 -0.360 0.229
C 2.513 0.834 -0.086
C 0.818 -0.561 1.695
H 1.579 -1.319 -1.620
H 2.085 -2.190 -0.137
H 0.387 -2.142 -0.606
H 2.627 1.851 0.282
H 2.963 0.631 -1.047
H 2.914 0.179 0.690
H 0.807 0.379 2.239
H 1.560 -1.241 2.111
H -0.159 -1.039 1.794

Product (Å), +37 kJ/mol from the start
C -1.221 1.457 -2.069
S 1.116 0.773 0.758
C -1.951 1.699 -0.983
C -2.546 0.687 -0.060
Cl -1.976 -0.983 -0.353
H -0.993 0.449 -2.385
H -0.879 2.272 -2.690
H -2.200 2.721 -0.719
H -3.628 0.656 -0.164
H -2.315 0.920 0.977
C 1.490 -1.929 0.346
C 1.004 -0.806 1.179
C 1.948 0.812 -0.831
C 0.327 -1.102 2.465
H 2.403 -1.694 -0.193
H 1.630 -2.817 0.957
H 0.708 -2.144 -0.391
H 1.956 1.857 -1.125
H 1.384 0.229 -1.552
H 2.967 0.446 -0.724
H -0.038 -0.212 2.971
H 1.027 -1.634 3.110
H -0.505 -1.778 2.258

Bond lengths, start to saddle to product (Å; atoms in order): C1-S2 1.83, 2.70, 3.73; S2-C3 1.86, 2.87, 3.65; C12-C13 1.53, 1.93, 2.75; S2-C13 2.61, 2.02, 1.79